Ring opening, calculated reaction energy (gas phase, no zero-point energy; closed-shell steps only)

reaction energy in kcal/mol
C1=CC2=C(N1)N2 → N=C1[C]NC=C1: -40 ± 1
COC[O+]1CC1c1ccccc1 → COCOC[CH+]c1ccccc1: -6 ± 1
N#C/N=C1\PC1(N)SN → N#C[N-]C(=P)C(=[NH2+])SN: -12 ± 1
CON=C=C1OC1N → CON=C=C([O-])C=[NH2+]: -1 ± 2
Cn1osn(S)cc1N → C/N=C(N)/C=[N+](/S)S[O-]: -29 ± 1
C[C@@H]1NC(C)(C)[C@@]1(Br)N=S → CC(C)=[NH+]C(C)/C(Br)=N/[S-]: -4 ± 2
C/C=C1/C=N[C]C1(C)Cl → CC=C=CN=C=C(C)Cl: -18 ± 2
C1=CC2=C(NC2)OC1 → C=C1C=CCOC1=N: -31 ± 1
CC(C)=NC1(O)CC=N1 → C=C/N=C(/O)N=C(C)C: -20 ± 1
NC1=C[C@@](N)(O)[C@H]1O → N/C(O)=C/C(N)=C/O: -8 ± 1
CC(=O)OC1=CNC1 → C=C(C=N)OC(C)=O: -21 ± 1
CC(C)=NC1(O)CC=N1 → C=C/N=C(\O)N=C(C)C: -16 ± 1
C=CC1=CC(C)(Br)SN1 → C=CC(/C=C(\C)Br)=[NH+]/[S-]: +17 ± 1
C=C(CC)C1(N)NO1 → C=C(CC)/C(N)=[NH+]/[O-]: -13 ± 1
BN1CC1(O)C=C → B/[N+]([CH2-])=C(/O)C=C: +26 ± 2
CN1C=C(NO)CO1 → C/N=C\C(C[O-])=[NH+]\O: +25 ± 1
CC1C(N)=CC1(C)C → C/C=C(/N)C=C(C)C: -7 ± 1
O=C(O)C1=CCCN1 → C=C/C([NH+]=C)=C(\[O-])O: +31 ± 1